Isomers, calculated energies in kcal/mol (electronic energies, gas phase; best shapes found; ±0.7 kcal/mol)

| isomer | energy |
|---|---|
| C=C(C)CC(=O)/N=C(\C)Br | 0.0 |
| C=C(C)C/C(O)=N/C(=C)Br | 10.9 |
| C=C1COC(/N=C(\C)Br)C1 | 14.3 |

| isomer | energy |
|---|---|
| CC/C=C(/C)C(=N)CC | 0.0 |
| C/C=C/C(C)=C(\N)CC | 0.1 |
| CC/C=C(/C)C1(N)CC1 | 15.1 |